Computed reactions, easiest found (gas phase, electronic energies; reactants and products apart; closed-shell steps only; machine-learned potential)

# C=C(F)C(=C=S)C1(C)OC[SiH2]1
1. C=C(F)/C(=C\[S-])[C@]1(C)[O+]2C[Si@H]21; barrier 41.2 ± 2.2 kcal/mol, energy change +38.6 ± 2.1 kcal/mol
2. C=C(F)/C(C=S)=C(\C)[SiH2]C=O; barrier 46.9 ± 0.8 kcal/mol, energy change -15.3 ± 0.8 kcal/mol
3. C=C(F)C(=C=S)C(=C)[SiH2]CO; barrier 61.7 ± 0.8 kcal/mol, energy change -8.1 ± 0.8 kcal/mol
4. C=C(F)C(=C=S)C(C)=[SiH2].C=O; barrier 71.7 ± 0.8 kcal/mol, energy change +30.9 ± 0.8 kcal/mol  (retro-[2+2] cycloaddition)
# CC[C@H](C)[C@@]1(Br)NN=C1S
1. CC[C@H](C)[C@@]1(Br)NNC1=S; barrier 40.5 ± 0.7 kcal/mol, energy change -6.7 ± 0.7 kcal/mol  ([1,3] hydrogen shift)
2. Br.CCC(C)C1=NN=C1S; barrier 45.9 ± 0.7 kcal/mol, energy change +36.4 ± 0.7 kcal/mol  (loss of hydrogen bromide)
# C/C(Br)=C(/N)CF
1. Br.C=C=C(N)CF; barrier 64.3 ± 0.5 kcal/mol, energy change +36.2 ± 0.5 kcal/mol  (loss of hydrogen bromide)
2. C=C(N)C(=C)Br.F; barrier 65.5 ± 0.6 kcal/mol, energy change +13.4 ± 0.5 kcal/mol  (loss of hydrogen fluoride)
3. C=C(N)C(C)(F)Br; barrier 68.6 ± 0.5 kcal/mol, energy change -2.4 ± 0.5 kcal/mol  ([1,3] shift of a group)
4. C[C@]1(Br)C[C@]1(N)F; barrier 69.2 ± 2.1 kcal/mol, energy change +8.0 ± 0.5 kcal/mol
5. C/C(Br)=C(/[NH3+])[CH-]F; barrier 76.2 ± 0.5 kcal/mol, energy change +65.2 ± 0.5 kcal/mol  ([1,3] hydrogen shift)
# C[SiH2][C@](F)(Cl)C[C@H](O)Cl
1. C[SiH2]C(F)(Cl)CC=O.Cl; barrier 35.6 ± 0.6 kcal/mol, energy change +11.4 ± 0.6 kcal/mol  (loss of hydrogen chloride)
2. C[Si@@H]1O[C@H](Cl)C[C@@]1(F)Cl.[H][H]; barrier 42.6 ± 0.6 kcal/mol, energy change -10.2 ± 0.6 kcal/mol  (loss of hydrogen)
3. C[SiH2]C(F)(Cl)/C=C/O.Cl; barrier 46.8 ± 0.6 kcal/mol, energy change +18.3 ± 0.6 kcal/mol  (loss of hydrogen chloride)
4. C[Si@@H](Cl)[C@H](F)C[C@H](O)Cl; barrier 47.6 ± 0.6 kcal/mol, energy change -38.9 ± 0.6 kcal/mol
5. C.F[C@@]1(Cl)C[C@@H](Cl)O[SiH2]1; barrier 47.8 ± 0.6 kcal/mol, energy change -12.0 ± 0.6 kcal/mol  (loss of methane)
6. C[SiH2]O[C@H](Cl)C[C@@H](F)Cl; barrier 62.6 ± 0.6 kcal/mol, energy change -25.6 ± 0.6 kcal/mol
7. C/[SiH]=C(\F)CC(O)Cl.Cl; barrier 63.7 ± 0.6 kcal/mol, energy change +39.1 ± 0.6 kcal/mol  (loss of hydrogen chloride)
8. C/[SiH]=C(\Cl)CC(O)Cl.F; barrier 74.3 ± 0.6 kcal/mol, energy change +28.1 ± 0.6 kcal/mol  (loss of hydrogen fluoride)
9. C[SiH2]C(C)(F)Cl.O=CCl; barrier 91.4 ± 0.7 kcal/mol, energy change +9.1 ± 0.6 kcal/mol
# CP(C)C1=CCCS1(=O)=O
1. CP(C)C1=S(=O)(O)CC=C1; barrier 60.1 ± 0.7 kcal/mol, energy change +42.0 ± 0.7 kcal/mol  ([1,5] hydrogen shift)
2. C=P(C)=C1CCCS1(=O)=O; barrier 70.5 ± 0.7 kcal/mol, energy change +34.2 ± 0.7 kcal/mol  ([1,4] hydrogen shift)
3. C.C/P=C1/C=CCS1(=O)=O; barrier 91.4 ± 0.7 kcal/mol, energy change +23.9 ± 0.7 kcal/mol  (loss of methane)
4. CP1CC2CCS(=O)(O)=C21; barrier 99.9 ± 0.7 kcal/mol, energy change +52.8 ± 0.7 kcal/mol
# C#N.O=S(=O)(Cl)CCF
1. N=COS(=O)(Cl)=CCF; barrier 54.1 ± 0.6 kcal/mol, energy change +42.1 ± 0.6 kcal/mol  (addition)
2. O=S(=O)(CCF)/N=C\Cl; barrier 58.6 ± 0.6 kcal/mol, energy change -4.1 ± 0.7 kcal/mol
3. O=CN=S(=O)(Cl)CCF; barrier 63.1 ± 0.7 kcal/mol, energy change +8.7 ± 0.6 kcal/mol
4. C=S(=O)(Cl)O/C=N\CF; barrier 99.3 ± 0.6 kcal/mol, energy change +44.5 ± 0.7 kcal/mol
# CNC.O=S(=O)(Cl)CCCO
1. CN(C)S(=O)(=O)CCCO.Cl; barrier 20.4 ± 0.8 kcal/mol, energy change -9.7 ± 0.8 kcal/mol
2. CN(C)S(=O)(O)(Cl)CCCO; barrier 73.4 ± 0.8 kcal/mol, energy change +72.1 ± 0.8 kcal/mol  (addition)
# CC(=O)OCN(C)C(=O)CN(C)C
1. C/N=C(\CN(C)C)OC(C)=O.C=O; barrier 46.9 ± 0.9 kcal/mol, energy change +38.3 ± 0.9 kcal/mol  (loss of formaldehyde)